Calculated reactions, lowest barriers found (gas phase, electronic energies; products apart; closed-shell steps only; ±0.6 kcal/mol)

{
 "reactant": "CC(=O)C/C=C/C(O)Cc1ccccc1",
 "reactions_kcal_mol": [
  {
   "product": "C=C1C=CC=CC1.CC(=O)C/C=C/C=O",
   "barrier": 59,
   "reaction_energy": 43
  }
 ]
}